Computed reactions, easiest found (electronic energies, gas phase; reactants and products apart; closed-shell steps only)

CO[C@]1(C)C[C@]1(Cl)N=O

| product | reaction energy (kcal/mol) | barrier (kcal/mol) |
|---|---|---|
| COC1(C)CC(Cl)=NO1 | -42.5 ± 0.6 | 20.4 ± 0.6 |
| CCC(Cl)(N=O)C(C)=O | -30.9 ± 0.6 | 75.0 ± 2.1 |

---

CS(=O)/C=C/C1CC1C(=O)O

| product | reaction energy (kcal/mol) | barrier (kcal/mol) |
|---|---|---|
| CS(=O)C1C=CCC=C(O)O1 | 19.9 ± 0.8 | 39.9 ± 0.8 |

---

Br/C=C/[C@H]1C[C@@H]1c1ccco1

| product | reaction energy (kcal/mol) | barrier (kcal/mol) |
|---|---|---|
| BrC/C=C\C=C\c1ccco1 | -15.3 ± 0.8 | 48.4 ± 2.1 |
| C=C(/C=C\CBr)c1ccco1 | -11.1 ± 0.8 | 60.6 ± 2.2 |

---

CO[C@H]1C(=C=O)[C@@H]1C

| product | reaction energy (kcal/mol) | barrier (kcal/mol) |
|---|---|---|
| C/C=C1\C(=O)C1OC | 16.2 ± 0.3 | 45.0 ± 0.3 |
| C=CC(C#CO)OC | 20.1 ± 0.3 | 56.4 ± 0.3 |
| C=O.CC1C=C1C=O | 28.3 ± 0.3 | 64.0 ± 0.3 |
| C=CC(C=C=O)OC | -12.2 ± 0.3 | 65.2 ± 0.3 |
| CC(=C=O)C(C)C=O | -34.2 ± 0.3 | 68.7 ± 0.3 |

---

FC/C=C/[C@H]1C[C@@H]1c1ccco1

| product | reaction energy (kcal/mol) | barrier (kcal/mol) |
|---|---|---|
| C=C(C/C=C/CF)c1ccco1 | -7.7 ± 0.8 | 68.0 ± 2.2 |
| CC(C=C=CCF)c1ccco1 | 6.3 ± 0.8 | 68.8 ± 2.2 |

---

N[C@H](O)[C@]1([C@H](F)NO)C[C@@H]1S

| product | reaction energy (kcal/mol) | barrier (kcal/mol) |
|---|---|---|
| N.O=C[C@]1([C@H](F)NO)C[C@@H]1S | 10.9 ± 0.8 | 39.0 ± 0.8 |
| N=C[C@]1([C@H](F)NO)C[C@@H]1S.O | 11.4 ± 0.8 | 54.5 ± 0.8 |
| C[C@](C=S)([C@H](N)O)[C@H](F)NO | -8.8 ± 0.8 | 58.0 ± 0.8 |
| N=C(F)[C@@]1([C@H](N)O)C[C@@H]1S.O | -33.8 ± 0.8 | 65.2 ± 0.8 |

---

C=NC1=CSNCC1

| product | reaction energy (kcal/mol) | barrier (kcal/mol) |
|---|---|---|
| C1CC2=NCC2SN1 | 7.3 ± 0.6 | 35.9 ± 0.6 |
| C=N.C=NC(=C)C=S | 32.9 ± 0.6 | 45.8 ± 0.6 |
| C=NC(C=S)CC=N | 9.7 ± 0.6 | 69.6 ± 0.6 |
| C=NSCC(=C)N=C | 18.2 ± 0.6 | 70.5 ± 0.6 |
| C=C/C(=C\SN)N=C | 13.3 ± 0.6 | 73.9 ± 0.6 |

---

C=CC/N=C\C

| product | reaction energy (kcal/mol) | barrier (kcal/mol) |
|---|---|---|
| C=CN1CC1C | 11.6 ± 0.4 | 45.4 ± 0.5 |
| C#C.C=NCC | 39.0 ± 0.4 | 71.0 ± 0.4 |
| C=C[CH-]/[NH+]=C\C | 19.6 ± 0.5 | 71.1 ± 0.4 |
| C/C=N\C=C\C | -6.2 ± 0.4 | 76.7 ± 0.4 |
| C=CCN[C]C | 31.0 ± 0.4 | 81.2 ± 0.4 |
| C#N.C=CCC | 2.2 ± 0.4 | 90.3 ± 0.4 |

---

C#CC/C=C(/C)N

| product | reaction energy (kcal/mol) | barrier (kcal/mol) |
|---|---|---|
| C=C1CC1C(C)=N | 1.7 ± 0.5 | 50.2 ± 0.5 |
| C/C(N)=C/C1C=C1 | 20.2 ± 0.5 | 65.4 ± 0.5 |

---

CC1=C[SiH2]1.S=C1CSCO1

| product | reaction energy (kcal/mol) | barrier (kcal/mol) |
|---|---|---|
| CC1(SC2=CSCO2)C[SiH2]1 | -17.0 ± 0.7 | 27.0 ± 0.7 |
| C=C1[SiH2][C@H]1S[C@@H]1CSCO1 | -6.6 ± 0.7 | 34.3 ± 0.7 |
| CC1=[SiH][C@H]1S[C@@H]1CSCO1 | 23.5 ± 0.7 | 37.0 ± 0.7 |
| CC1=CC2(S)CSC[O+]2[SiH-]1 | -18.3 ± 0.7 | 38.5 ± 0.7 |
| C/C(C=[SiH-])=[S+]/C1CSCO1 | -5.8 ± 0.7 | 38.7 ± 0.7 |

---

C/C(=C\O)C(C)C(=O)N=S

| product | reaction energy (kcal/mol) | barrier (kcal/mol) |
|---|---|---|
| CC(=C\O)/C(C)=C(/[O-])N=[SH+] | 21.9 ± 2.1 | 34.0 ± 2.2 |

---

CC1=C(CP)SC[SiH2]1

| product | reaction energy (kcal/mol) | barrier (kcal/mol) |
|---|---|---|
| C=C1SC[SiH2]C1(C)P | 4.4 ± 0.6 | 53.4 ± 0.6 |
| C[C@H]1[SiH2]CS[C@@]12CP2 | 3.6 ± 0.6 | 57.5 ± 2.1 |
| C=C1[SiH2]CSC1=C.P | 30.8 ± 0.6 | 61.3 ± 2.1 |
| C/[SiH]=C(/C)C(=S)CP | 27.1 ± 0.6 | 78.8 ± 0.6 |
| CC(=C=CP)[SiH2]CS | 29.4 ± 0.6 | 82.1 ± 0.6 |